Lowest calculated barriers found (gas phase, no zero-point energy; closed-shell steps only; from a machine-learned potential)

Reactions of C/C(=[S+]/[BH2-]/C(C)=C(/C)S)P1CO1

| product | barrier (eV) | reaction energy (eV) |
|---|---|---|
| C=C([BH2-]SC(C)P1CO1)C(C)=[SH+] | 1.07 ± 0.04 | 0.36 ± 0.04 |
| CC(=S)C(C)[BH2-]/[S+]=C(/C)P1CO1 | 2.29 ± 0.04 | -0.09 ± 0.04 |
| CC(S/[BH-]=C(\C)[C-](C)[SH2+])=P1=[O+]C1 | 2.60 ± 0.04 | 2.16 ± 0.09 |

Reactions of CC(C)(Br)C1=NNCC1

| product | barrier (eV) | reaction energy (eV) |
|---|---|---|
| CC(C)(Br)C1=CC[NH2+][N-]1 | 2.61 ± 0.03 | 1.74 ± 0.03 |
| CC(C)(Br)C1=[NH+][N-]CC1 | 2.91 ± 0.03 | 1.03 ± 0.03 |
| C=[NH+][N-]C(=C)C(C)(C)Br | 2.96 ± 0.03 | 1.72 ± 0.03 |
| C/C=C(\N=N)C(C)(C)Br | 3.70 ± 0.03 | 1.06 ± 0.03 |
| CC(C)(Br)C1CCN=N1 | 4.83 ± 0.09 | 0.17 ± 0.03 |

Reactions of O=C[C@H]1C[C@H]1/C=C/[C@H]1CO1

| product | barrier (eV) | reaction energy (eV) |
|---|---|---|
| O=C=CC/C=C\CC1CO1 | 2.73 ± 0.09 | -0.06 ± 0.02 |